Lowest calculated barriers found (gas phase, electronic energies; products apart; closed-shell steps only; machine-learned potential)

**C=C1CCC[BH-]2[NH2+]C21C**
→ C=C1CCC[BH2-][NH+]=C1C: barrier 210 ± 3 kJ/mol   ΔE 14 ± 3 kJ/mol
→ CC12CCC[BH-]3[NH+]1C32C: barrier 285 ± 3 kJ/mol   ΔE 44 ± 3 kJ/mol
**CCCCC1=CCNC1**
→ CCCCC1=CC[NH2+][CH-]1: barrier 309 ± 3 kJ/mol   ΔE 195 ± 3 kJ/mol
→ CCCCC1=C[CH-][NH2+]C1: barrier 313 ± 3 kJ/mol   ΔE 202 ± 3 kJ/mol
→ C1CCC2(C1)CCNC2: barrier 408 ± 3 kJ/mol   ΔE -53 ± 3 kJ/mol
→ C[C@@H]1CC[C@]12CCNC2: barrier 419 ± 3 kJ/mol   ΔE 20 ± 3 kJ/mol
**CC[C@@]1(O)CC[C@@H](Cl)[C@@H]1S**
→ CCC1=CC[C@@H](Cl)[C@@H]1S.O: barrier 287 ± 3 kJ/mol   ΔE 54 ± 3 kJ/mol
→ C/C=C1/CC[C@@H](Cl)[C@@H]1S.O: barrier 304 ± 3 kJ/mol   ΔE 58 ± 3 kJ/mol
→ CCC(O)(C=S)CCCCl: barrier 326 ± 3 kJ/mol   ΔE 70 ± 3 kJ/mol
→ CCC(=O)CCC(Cl)CS: barrier 338 ± 3 kJ/mol   ΔE 15 ± 3 kJ/mol
→ CCC(=O)[C@@H](S)[C@H](Cl)CC: barrier 344 ± 3 kJ/mol   ΔE 23 ± 3 kJ/mol
→ CC[C@@]1(O)CC[C@@H](Cl)[C-]1[SH2+]: barrier 382 ± 3 kJ/mol   ΔE 255 ± 3 kJ/mol
**C=C1OCC12CC=C2C**
→ C=C/C(C)=C1\COC1=C: barrier 153 ± 2 kJ/mol   ΔE -39 ± 2 kJ/mol
→ C=C/C(C)=C1/COC1=C: barrier 155 ± 2 kJ/mol   ΔE -38 ± 2 kJ/mol
→ C#COCC1=C(C)CC1: barrier 291 ± 2 kJ/mol   ΔE 102 ± 2 kJ/mol
→ C=COCC1=CC=C1C: barrier 352 ± 2 kJ/mol   ΔE 153 ± 2 kJ/mol
**CC(C)=C(C)OS**
→ C/C(=[O+]/[S-])C(C)C: barrier 142 ± 2 kJ/mol   ΔE 51 ± 2 kJ/mol
→ CC(=O)C(C)(C)S: barrier 186 ± 9 kJ/mol   ΔE -137 ± 2 kJ/mol
→ C=C=C(C)C.OS: barrier 297 ± 2 kJ/mol   ΔE 125 ± 2 kJ/mol
**C=C(C)SC#CC=N**
→ C#CC.N=CC=C=S: barrier 220 ± 2 kJ/mol   ΔE 91 ± 2 kJ/mol
→ C=C=C.N=CC=C=S: barrier 229 ± 2 kJ/mol   ΔE 96 ± 2 kJ/mol
→ C=C(C)NC=C=C=S: barrier 275 ± 2 kJ/mol   ΔE -46 ± 2 kJ/mol
→ C=C1CNCC#CS1: barrier 281 ± 3 kJ/mol   ΔE 72 ± 2 kJ/mol
→ C=C=C.N=CC#CS: barrier 332 ± 9 kJ/mol   ΔE 163 ± 2 kJ/mol
**CSSC1=NOCC1**
→ C=S.S=C1CCON1: barrier 181 ± 2 kJ/mol   ΔE 134 ± 2 kJ/mol
→ CSSOCCC#N: barrier 302 ± 2 kJ/mol   ΔE -89 ± 2 kJ/mol
→ CSSC1=CC[OH+][N-]1: barrier 313 ± 2 kJ/mol   ΔE 238 ± 2 kJ/mol
→ C/C=C(\N=O)SSC: barrier 324 ± 2 kJ/mol   ΔE 112 ± 2 kJ/mol
**CC(S)(S)CC(S)C[SiH3]**
→ CC(=S)CC(S)C[SiH3].S: barrier 174 ± 3 kJ/mol   ΔE 53 ± 3 kJ/mol
→ C=C(S)CC(S)C[SiH3].S: barrier 249 ± 3 kJ/mol   ΔE 69 ± 3 kJ/mol
→ C/C(S)=C/C(S)C[SiH3].S: barrier 252 ± 3 kJ/mol   ΔE 60 ± 3 kJ/mol
→ C/C(S)=C\C(S)C[SiH3].S: barrier 258 ± 9 kJ/mol   ΔE 68 ± 3 kJ/mol
→ CC(S)(S)C/C=C/[SiH3].S: barrier 263 ± 3 kJ/mol   ΔE 71 ± 3 kJ/mol
→ CC(S)(S)C/C=C\[SiH3].S: barrier 286 ± 3 kJ/mol   ΔE 77 ± 3 kJ/mol
→ CC(CC(C)(S)S)S[SiH3]: barrier 299 ± 3 kJ/mol   ΔE -68 ± 3 kJ/mol
→ CC(=S)S.CC(S)C[SiH3]: barrier 339 ± 9 kJ/mol   ΔE 44 ± 3 kJ/mol
→ C[C@@](S)(CS)[C@@H](S)C[SiH3]: barrier 344 ± 9 kJ/mol   ΔE -11 ± 3 kJ/mol
**N[C@@H](F)C=C=N[C@](N)(O)S**
→ N#CCC(N)F.NC(O)=S: barrier 91 ± 3 kJ/mol   ΔE -139 ± 3 kJ/mol
→ N#CCC(N)F.N=C(O)S: barrier 108 ± 3 kJ/mol   ΔE -79 ± 3 kJ/mol
→ NC(=O)N=C=CC(N)F.S: barrier 137 ± 3 kJ/mol   ΔE -30 ± 3 kJ/mol
→ NC(=S)N=C=CC(N)F.O: barrier 168 ± 3 kJ/mol   ΔE -7 ± 3 kJ/mol
**CC(=S)C[C@@]1(C)CO[C@H]1C**
→ C=C(C)S.CC1=COC1C: barrier 239 ± 3 kJ/mol   ΔE 124 ± 3 kJ/mol
→ C/C(S)=C\[C@@]1(C)CO[C@H]1C: barrier 244 ± 3 kJ/mol   ΔE 16 ± 3 kJ/mol
→ C/C=C(/C)CC(C)=S.C=O: barrier 258 ± 3 kJ/mol   ΔE 46 ± 3 kJ/mol
→ C=C(C)CC(C)=S.CC=O: barrier 296 ± 3 kJ/mol   ΔE 15 ± 3 kJ/mol
→ C=COCC(C)CC(C)=S: barrier 384 ± 3 kJ/mol   ΔE -3 ± 3 kJ/mol
**C=CO/C(N)=C(\NC)N(C)C**
→ CC=O.CNC(=C=N)N(C)C: barrier 217 ± 3 kJ/mol   ΔE 71 ± 3 kJ/mol
**C/C=C/CC(C)(C)[SiH3]**
→ C=C(C)[SiH3].C=CCC: barrier 240 ± 2 kJ/mol   ΔE 98 ± 2 kJ/mol
→ CCC1CC(C)(C)[SiH2]1: barrier 262 ± 2 kJ/mol   ΔE -21 ± 2 kJ/mol
→ C=CCC.CC(C)=[SiH2]: barrier 277 ± 2 kJ/mol   ΔE 176 ± 2 kJ/mol
→ C/C([SiH3])=C/CC(C)C: barrier 356 ± 2 kJ/mol   ΔE -8 ± 2 kJ/mol
→ C[C@@H]1CC[C@](C)([SiH3])C1: barrier 430 ± 2 kJ/mol   ΔE -62 ± 2 kJ/mol